Computed activation energies (gas phase, electronic energies; relative to separate molecules; from a machine-learned potential, ±0.8 kcal/mol)

Reactant: C/C(O)=C(/N)O.CC(O)(Cl)CN
Product: CC(O)(Cl)CN.CC(O)C(N)=O
Barrier: 47.1 kcal/mol